[1,5] hydrogen shift, calculated (electronic energies, gas phase; closed-shell steps only; machine-learned potential)

(barrier, reaction energy; kcal/mol)
C=CC(=O)/N=N\CC → C=C/C(O)=N/N=C/C: 30 ± 1, -20 ± 1
CCC(=O)C#C/C(C)=C\O → CCC(=O)C=C=C(C)C=O: 38 ± 1, -8 ± 1
C/C=C(/C)N=N → C=C/C(C)=N\N: 29 ± 1, -3 ± 1
C=Cc1cccc([O-])c1 → C=Cc1[c-]ccc(O)c1: 148 ± 2, 50 ± 1
CC1=C(/C(O)=C\N)COC1 → C=C1COC/C1=C(\O)CN: 41 ± 1, 0 ± 1
CC(C)c1cccc([O-])c1 → CC(C)c1[c-]ccc(O)c1: 148 ± 2, 49 ± 1
C=CC(=C=O)/C(S)=N\C → C=C/C(C=O)=C(\S)N=C: 23 ± 1, 2 ± 1
Cc1cccc([O-])c1 → [CH2-]c1cccc(O)c1: 117 ± 1, 31 ± 1
CC1=CC(C(F)=S)=NCC1N → C[C@H]1C=C(C(F)=S)N=C[C@H]1N: 42 ± 1, 3 ± 1
C#CC1=C(N)C=COC(C)C1 → C#CC1=CC(C)OCC=C1N: 42 ± 1, 12 ± 1
C=C(N)/C(O)=C(\N)O → C/C(N)=C(/O)C(=N)O: 19 ± 1, -12 ± 1
CC1=NN(C=S)CN=CC1=O → CC1=NN(C=S)C=NC=C1O: 71 ± 2, 1 ± 1
C=NC1=NC=C(N)C1 → C=NC1=CC(N)C=N1: 34 ± 1, 8 ± 1
COCc1cccc([O-])c1 → CO[CH-]c1cccc(O)c1: 119 ± 1, 34 ± 1
Cc1cccc([O-])c1 → Cc1[c-]ccc(O)c1: 149 ± 2, 51 ± 1
C/C=C/C=C(\O)PC → CC/C=C/C(=O)PC: 58 ± 1, -8 ± 1
CC1=CC(N)=CCS1 → C=C1C=C(N)CCS1: 71 ± 1, 0 ± 1
C=C(C)/C(N=O)=C(/C)N → CC(=N)C(N=O)=C(C)C: 32 ± 1, 6 ± 1
Cc1ccc(C(O)O)s1 → C=C1C=CC(C(O)O)S1: 96 ± 1, 15 ± 1
CC1=CC2=C(COC2N)C1 → CC1=C[C@H]2CO[C@@H](N)C2=C1: 36 ± 1, 5 ± 1
CP(C)c1cccc([O-])c1 → CP(C)c1[c-]ccc(O)c1: 146 ± 2, 47 ± 1
C#C/N=C(\O)C(=C)C#C → C#CC(=C)C(=O)N=C=C: 25 ± 1, -12 ± 1
Cc1c[nH]c(CN)n1 → CC1=NC(CN)=NC1: 53 ± 1, 14 ± 1
S=C1CCC2=C1OCC2 → SC1=C2OCC=C2CC1: 78 ± 1, 3 ± 1
C/C=C(/C)C(=O)C(Br)=C=S → C=C/C(C)=C(\O)C(Br)=C=S: 37 ± 1, 10 ± 1